Calculated barriers (electronic energies, gas phase; relative to separate molecules; machine-learned potential, ±0.8 kcal/mol)

C=C=C1[BH:2]C[S:3]1.CNCC[PH2:1]>>C=C=C1[BH2-:2]C[S+:3]1[PH:1]CCNC
broken P1–H4; formed P1–S3, H4–B2
activation energy 29.5 kcal/mol